Isomers, calculated energies in kcal/mol (gas phase, electronic energies; best shapes found; from a machine-learned potential, ±0.6 kcal/mol)

| isomer | energy |
|---|---|
| C[C@@]1(Cl)[C@H](N)C[C@H]2SN21 | 0.0 |
| C[C@@]12SN1[C@@H](Cl)C[C@H]2N | 0.1 |
| CC(=S)C(N)C/C=N/Cl | 19.1 |
| C[C@]12S[C@H](C[C@H]1N)N2Cl | 21.0 |
| CC1=[N+](Cl)[C@H]([S-])C[C@H]1N | 35.5 |
| C[C@]1([S-])[C@H](N)CC=[N+]1Cl | 39.3 |

| isomer | energy |
|---|---|
| CSCC(C)C(C)=O | 0.0 |
| CSCC(C)CC=O | 6.7 |
| CSC[C@H](C)[C@@H]1CO1 | 28.5 |

| isomer | energy |
|---|---|
| N=C(F)C1(N=O)C=NN=C1S | 0.0 |
| N=C(F)C1(N=O)CN=NC1=S | 3.0 |
| O=N[C@]12CN3N=C1SN[C@@]32F | 74.9 |

| isomer | energy |
|---|---|
| O=C(CCl)CC(O)S | 0.0 |
| O/C(=C/Cl)CC(O)S | 9.6 |
| O[C@]1(CCl)C[C@@H](S)O1 | 11.1 |

| isomer | energy |
|---|---|
| C=C1CN=C(C)N1OC | 0.0 |
| C=C1NC=C(C)N1OC | 8.6 |
| C=C=CN/C(C)=N/OC | 24.8 |
| C=C=C/N=C(\C)NOC | 32.7 |

| isomer | energy |
|---|---|
| CC(C)C(C)C(=O)Cl | 0.0 |
| C[C@@H](C=O)[C@H](C)CCl | 11.9 |
| C/C(=C/O)C(C)CCl | 19.9 |
| C[C@@H]1[C@@H](CCl)C[C@H]1O | 23.2 |